Computed reactions and their energies (gas phase, no zero-point energy; reactants and products apart; closed-shell steps only; ±0.6 kcal/mol)

From C#C[C@H]1C[C@@H]1C.NCC=O

| product | reaction energy (kcal/mol) |
|---|---|
| C[C@H]1CC1=C=C[C@H](O)CN | -9 |
| C=C(O/C=C\N)[C@H]1C[C@@H]1C | -26 |
| C[C@H]1C[C@@H]2C=C2O[C@@H]1CN | -3 |

From CN(C)CB(S)/C=N/N

| product | reaction energy (kcal/mol) |
|---|---|
| CN(C)CB(S)C#N.N | -22 |
| CN(C)C[B-](S)=C=[N+]=N.[H][H] | 43 |
| [CH2-][NH+](C)CB(S)/C=N/N | 60 |

From CCC(F)C(=N)Br

| product | reaction energy (kcal/mol) |
|---|---|
| Br.CCC(F)C#N | 8 |
| Br.CCC(F)=C=N | 38 |
| C=C.N/C(Br)=C/F | 40 |
| C/C=C/C(=N)Br.F | 12 |
| CCC(F)/C=N\Br | 22 |
| CC/C(F)=C(\N)Br | 10 |
| CCCF.N#CBr | 22 |

From C=C(/C=C(\C)F)C(=N)CC

| product | reaction energy (kcal/mol) |
|---|---|
| C=C(F)/C=C(\C)C(=N)CC | 0 |
| C=C(F)[C@H]1C(=C)[C@]1(N)CC | 26 |